Calculated barriers (gas phase, electronic energies; closed-shell steps only; machine-learned potential)

CCC(O)OC(=O)SC

| product | barrier (kcal/mol) |
|---|---|
| CCC=O.CSC(=O)O | 20.1 ± 0.6 |
| CC.CSC(=O)OC=O | 90.6 ± 0.7 |

* * *

CC(C)(F)CC=S

| product | barrier (kcal/mol) |
|---|---|
| C=C(C)F.C=CS | 53.7 ± 0.5 |
| CC(C)=CC=S.F | 54.5 ± 0.5 |
| CC(C)(F)/C=C/S | 60.0 ± 0.5 |
| C=C(C)CC=S.F | 60.1 ± 0.5 |
| C[C@@]1(F)C[C@@H](S)C1 | 73.7 ± 0.5 |

* * *

COC([O-])(C#N)OO

| product | barrier (kcal/mol) |
|---|---|
| COC(=O)OO.[C-]#N | 14.4 ± 0.6 |
| COC(=O)C(=[N-])OO | 23.2 ± 0.6 |
| C=O.N=CC(=O)O[O-] | 59.2 ± 0.6 |
| COO.N#CC(=O)[O-] | 62.4 ± 0.6 |

* * *

C[C@H](CO)[C@](C)(O)C#CCl

| product | barrier (kcal/mol) |
|---|---|
| C[C@@H]1CO/C(=C/Cl)[C@@]1(C)O | 51.0 ± 0.8 |
| C=C(C#CCl)C(C)CO.O | 70.4 ± 0.7 |
| C/C(C#CCl)=C(\C)CO.O | 73.8 ± 0.7 |
| C[C@@H]1COC(Cl)=C[C@@]1(C)O | 77.8 ± 0.7 |
| C=O.CCC(C)(O)C#CCl | 95.3 ± 0.7 |

* * *

C=C/C=C(\C)CC(C)NC

| product | barrier (kcal/mol) |
|---|---|
| C/C=N\C.C=CC=C(C)C | 101.3 ± 0.7 |

* * *

F[C@]1(Cl)[C@H]2NS[C@@H]1N2

| product | barrier (kcal/mol) |
|---|---|
| N[C@H]1SN=C[C@]1(F)Cl | 54.7 ± 0.6 |
| F[C@@]1(Cl)C=N[C@@H]1[NH2+][S-] | 55.5 ± 0.6 |

* * *

CCO[Si](C)(CCl)OC

| product | barrier (kcal/mol) |
|---|---|
| CCO[Si](C)(Cl)COC | 57.9 ± 0.6 |
| C=C.CO[Si](C)(O)CCl | 68.5 ± 0.6 |
| CC=O.CO[SiH](C)CCl | 74.8 ± 0.7 |

* * *

F[C@]1(S)C[C@]1(Cl)CBr

| product | barrier (kcal/mol) |
|---|---|
| Br.C=C(Cl)CC(F)=S | 38.5 ± 0.6 |
| F.S=C1CC1(Cl)CBr | 53.3 ± 0.6 |
| FC(=S)CC(Cl)CBr | 59.1 ± 0.6 |
| C=C(Cl)C(F)(S)CBr | 60.9 ± 2.1 |
| CC(Cl)(CBr)C(F)=S | 63.1 ± 0.6 |
| F.SC1=CC1(Cl)CBr | 67.4 ± 0.6 |
| Cl.FC1(S)C/C1=C\Br | 73.7 ± 0.6 |
| Cl.FC1(S)C=C1CBr | 77.8 ± 0.6 |